Calculated barriers (gas phase, no zero-point energy; closed-shell steps only; machine-learned potential)

C[C@H]1C(=N)[C@H:1]1[C:2](C)(C)[NH2:3] → CC1C(=N)[C:1]1=[C:2](C)C.[NH3:3] (loss of ammonia): broken C1–H4, C2–N3; formed N3–H4; barrier 62.4 ± 0.6 kcal/mol

CC(C)(N)[C@H:3]1[C@@H:1](C)[C:2]1=N → CC(C)(N)/[CH:3]=[C:1](\C)[CH:2]=N (rearrangement): broken C1–H4, C2–C3; formed C2–H4; barrier 74.6 ± 0.7 kcal/mol

C[C@H]1[C:1](=[NH:2])[C@H:3]1C(C)(C)N → CC([C:1]#[N:2])[CH2:3]C(C)(C)N (rearrangement): broken C1–C3, N2–H4; formed C3–H4; barrier 78.1 ± 0.7 kcal/mol

---

C[P:1]1[SiH2]C[CH2:2][C:3]12CCCC2 → C[PH:1][SiH2]C[CH:2]=[C:3]1CCCC1 (rearrangement): broken P1–C3, C2–H4; formed P1–H4; barrier 69.9 ± 2.1 kcal/mol

CP1[SiH2]C[CH2:1][C:2]12CCC[CH2:3]2 → CP1[SiH2]C[CH:1]=[C:2]1CCC[CH3:3] (rearrangement): broken C1–H4, C2–C3; formed C3–H4; barrier 111.8 ± 0.7 kcal/mol

---

C1ON[NH:3]/C1=N\[S:2][F:1] → C1ON[N:3]=C1N=[S:2].[FH:1] (loss of hydrogen fluoride): broken F1–S2, N3–H4; formed F1–H4; barrier 27.8 ± 0.6 kcal/mol